Lowest calculated barriers found (gas phase, electronic energies; reactants and products apart; closed-shell steps only; from a machine-learned potential)

C[C@@H](O)[C@@H](O)CS
1. C=CC(O)CS.O; barrier 3.14 ± 0.02 eV, ΔE = +0.77 ± 0.02 eV  (loss of water)
2. CC(O)/C=C/S.O; barrier 3.21 ± 0.02 eV, ΔE = +0.70 ± 0.02 eV  (loss of water)
3. C/C(O)=C/CS.O; barrier 3.36 ± 0.02 eV, ΔE = +0.39 ± 0.02 eV  (loss of water)
4. C/C=C(\O)CS.O; barrier 3.37 ± 0.02 eV, ΔE = +0.43 ± 0.02 eV  (loss of water)
5. CC(O)C=O.CS; barrier 3.98 ± 0.02 eV, ΔE = +0.69 ± 0.02 eV  (loss of methanethiol)

---

NC1CC(=S)O1
1. C=CN.O=C=S; barrier 0.79 ± 0.02 eV, ΔE = -0.55 ± 0.02 eV  (retro-[2+2] cycloaddition)
2. C=C=S.NC=O; barrier 1.74 ± 0.02 eV, ΔE = +0.53 ± 0.02 eV  (retro-[2+2] cycloaddition)

---

CBCSC.NBC#CF
1. CSCB(C)/C(BN)=C/F; barrier 0.03 ± 0.03 eV, ΔE = -2.63 ± 0.03 eV  (addition)
2. CSCB(C)/C(F)=C/BN; barrier 0.22 ± 0.03 eV, ΔE = -2.61 ± 0.03 eV  (addition)
3. CC#CBN.CSCBF; barrier 2.29 ± 0.03 eV, ΔE = -2.76 ± 0.03 eV
4. BC.CSC1C(F)=C1BN; barrier 2.99 ± 0.03 eV, ΔE = +0.78 ± 0.03 eV

---

CN1CCNC1C=S
1. C=NCCN/C=C/S; barrier 1.85 ± 0.03 eV, ΔE = +0.29 ± 0.02 eV
2. CN1CC[NH2+]C1[C-]=S; barrier 2.72 ± 0.02 eV, ΔE = +2.57 ± 0.09 eV  ([1,3] hydrogen shift)
3. CN1[CH-]C[NH2+]C1C=S; barrier 3.44 ± 0.02 eV, ΔE = +2.61 ± 0.09 eV  (hydrogen shift)
4. C=NC(C=S)N(C)C; barrier 4.69 ± 0.02 eV, ΔE = +0.72 ± 0.02 eV

---

FCC1(OC[SiH3])CC1
1. C[SiH2]OC1(CF)CC1; barrier 2.75 ± 0.02 eV, ΔE = -2.05 ± 0.02 eV
2. C=CC(CF)OC[SiH3]; barrier 2.99 ± 0.03 eV, ΔE = -0.19 ± 0.02 eV
3. C/C=C(\CF)OC[SiH3]; barrier 3.16 ± 0.09 eV, ΔE = -0.38 ± 0.02 eV
4. C=C(CCF)OC[SiH3]; barrier 3.24 ± 0.03 eV, ΔE = -0.53 ± 0.02 eV
5. CC/C(=C\F)OC[SiH3]; barrier 3.26 ± 0.09 eV, ΔE = -0.33 ± 0.02 eV
6. FC=C1CC1.OC[SiH3]; barrier 3.54 ± 0.02 eV, ΔE = +1.28 ± 0.02 eV

---

C=C1CC1(C)F.CC1CC1=N
1. C[C@@H]1C[C@]1(N)CC1=C[C@@]1(C)F; barrier 1.49 ± 0.03 eV, ΔE = -1.31 ± 0.03 eV  (addition)